Easiest reactions found, calculated (gas phase, electronic energies; products apart; closed-shell steps only; machine-learned potential)

**CC(C)(CCl)CCN**

| product | barrier (kcal/mol) | reaction energy (kcal/mol) | kind |
|---|---|---|---|
| CCC(C)(Cl)CCN | 61 ± 1 | -2 ± 1 |  |
| C=CC(C)(C)CCl.N | 70 ± 1 | 14 ± 1 | loss of ammonia |
| CC(C)(C)CC(N)Cl | 78 ± 1 | -7 ± 1 |  |
| C.C/C(=C\CN)CCl | 91 ± 2 | 20 ± 1 | loss of methane |
| CC(C)(CCl)CC=N.[H][H] | 105 ± 1 | 29 ± 1 | loss of hydrogen |
| C=N.CC(C)(C)CCl | 106 ± 1 | 20 ± 1 |  |
| CC(N)C(C)(C)CCl | 112 ± 1 | -2 ± 1 |  |

* * *

**CC1=CCC1([SiH3])CF**

| product | barrier (kcal/mol) | reaction energy (kcal/mol) | kind |
|---|---|---|---|
| C=C/C(C)=C(\[SiH3])CF | 34 ± 1 | -5 ± 1 | ring opening |
| C=C1CC=C1C.F[SiH3] | 34 ± 1 | -21 ± 1 |  |
| C=C/C(C)=C(/[SiH3])CF | 36 ± 1 | -5 ± 1 | ring opening |
| C=C([SiH3])C/C=C(/C)F | 82 ± 1 | -9 ± 1 |  |
| CC1=CC=C1CF.[SiH4] | 84 ± 1 | 64 ± 1 |  |
| C#CC.C=C([SiH3])CF | 85 ± 2 | 32 ± 1 | retro-[2+2] cycloaddition |

* * *

**CC(=O)COCOC#CC=N**

| product | barrier (kcal/mol) | reaction energy (kcal/mol) | kind |
|---|---|---|---|
| CC(=O)COCC(=C=O)C=N | 42 ± 1 | -38 ± 1 | [1,3] shift of a group |
| C/C(O)=C\OCOC#CC=N | 70 ± 1 | 11 ± 1 | [1,3] hydrogen shift |
| C.N=CC#COCOC=C=O | 91 ± 1 | 38 ± 1 | loss of methane |

* * *

**CCC(=O)C1C(=O)CN1O**

| product | barrier (kcal/mol) | reaction energy (kcal/mol) | kind |
|---|---|---|---|
| C=NO.CCC(=O)C=C=O | 36 ± 2 | 4 ± 1 | retro-[2+2] cycloaddition |
| CC/C(O)=C/N(O)C=C=O | 45 ± 1 | 15 ± 1 |  |
| CCC(=O)C1=NCC1=O.O | 48 ± 1 | -20 ± 1 | loss of water |
| CCC(=O)C1N=CC1=O.O | 56 ± 1 | -19 ± 1 | loss of water |
| C=NC(C(=O)O)C(=O)CC | 65 ± 1 | -53 ± 1 |  |